Substituent effects on [R]C1(C)OCCO1, computed (gas phase, electronic energies; closed-shell steps only; lowest routes found; machine-learned potential)

R = vinyl: C=CC1(C)OCCO1 → C=COC(C)(O)C=C

| R | barrier (kcal/mol) | reaction energy (kcal/mol) |
|---|---|---|
| dihydroxyboryl | 81.8 ± 0.6 | 6.9 ± 0.6 |
| trifluoromethyl | 82.1 ± 0.7 | 9.2 ± 0.7 |
| aminomethyl | 82.6 ± 0.6 | 8.0 ± 0.6 |
| methoxymethyl | 83.3 ± 0.4 | 5.9 ± 0.4 |
| vinyl | 83.4 ± 0.3 | 6.4 ± 0.3 |
| cyclobutyl | 84.2 ± 0.4 | 6.0 ± 0.4 |